[1,3] shift of a group, calculated (gas phase, electronic energies; machine-learned potential)

(reaction energy, barrier; kJ/mol)
C=C=CC1(CC=O)CC=C=N1>>C=C=C[C@]1(CC=O)C[C@@H]1C#N  -267 ± 9  42 ± 9
C=CN(C)O/C=C/ON>>C=CN(C)C(C=O)ON  -204 ± 3  85 ± 3
CC1(C)SC1N=O>>CC1(C)ON=CS1  -107 ± 2  164 ± 9
CC1=C(C(F)(F)Br)C1>>CC1(Br)CC1=C(F)F  -37 ± 2  170 ± 2
CC1=C(S)C1(O)F>>CC1(F)C(O)=C1S  +29 ± 2  189 ± 3
O=C(O)CC(=O)C(F)(F)F>>C=C(O)OC(=O)C(F)(F)F  +93 ± 3  224 ± 3